Calculated reactions, lowest barriers found (electronic energies, gas phase; reactants and products apart)

reaction, barrier, reaction energy (kcal/mol)
FC(CP)CS.FC12C=C1S2 >> FC1=C[C@H](SC[C@@H](F)CP)S1  6 ± 1  -72 ± 1
FC(CP)CS.FC12C=C1S2 >> FC1=C[C@H]([C@](F)(CP)CS)S1  30 ± 1  -76 ± 1
CC1(O)CC=CN=C=C1Cl >> C[C@]1(O)C[C@@H]2C=NC2=C1Cl  33 ± 1  +2 ± 1
CC1(O)CC=CN=C=C1Cl >> C=C/C=N\[C]/C(Cl)=C(\C)O  37 ± 1  +3 ± 1
CC1(O)CC=CN=C=C1Cl >> CC(=O)C/C=C\N=C=CCl  56 ± 1  -9 ± 1
CC1(O)CC=CN=C=C1Cl >> CC1=CC=CN=C=C1Cl.O  63 ± 1  +4 ± 1
CC1(O)CC=CN=C=C1Cl >> C.O=C1CC=CN=C=C1Cl  87 ± 1  +21 ± 1
C=C(N)C1(CS)CN=N1 >> C=C(N)C(=C)CS.N#N  26 ± 2  -58 ± 1
C=C(N)C1(CS)CN=N1 >> C[C@]1(N)SC[C@]12CN=N2  28 ± 1  -4 ± 1
C=C(N)C1(CS)CN=N1 >> C=C(N)C1(C[S-])C[NH+]=N1  34 ± 1  +28 ± 1
C=C(N)C1(CS)CN=N1 >> C=N/N=C(\CS)C(=C)N  35 ± 1  -14 ± 1
C=C(N)C1(CS)CN=N1 >> C=C(N)C1(C[S-])CN=[NH+]1  37 ± 1  +31 ± 1
C=C(N)C1(CS)CN=N1 >> C=N/N=C(/CS)C(=C)N  37 ± 1  -10 ± 1
C=C(N)C1(CS)CN=N1 >> C[C@]1(N)N2N=C[C@@]21CS  53 ± 1  +15 ± 1
C=CC(C)(C)SO >> CC(C)=CCSO  34 ± 1  -2 ± 1
C=CC(C)(C)SO >> CC1S(=O)C1(C)C  41 ± 1  -2 ± 1
C=CC(C)(C)SO >> CC1(C)SC1CO  59 ± 2  -14 ± 1
C=CC(C)(C)SO >> C=C=C(C)C.OS  67 ± 1  +37 ± 1